Calculated reaction energies (electronic energies, gas phase; from a machine-learned potential, ±0.7 kcal/mol)

CC[C@]1(S)C[C@H:1]([SH:2])[O:3]C[SiH2]1>>CCC(S)(C[CH:1]=[S:2])[SiH2]C[OH:3]
broken C1–O3, S2–H4; formed O3–H4
reaction energy 12.0 kcal/mol

CC[C@:1]1([SH:2])C[C@H](S)OC[SiH2:3]1>>CC[C@H:1]1C[C@H](S)OC[Si@H:3]1[SH:2]
broken C1–S2, Si3–H4; formed C1–H4, S2–Si3
reaction energy -23.7 kcal/mol

CC[C@@]1(S)[SiH2]C[O:3][C@@H:2](S)[CH2:1]1>>CCC(S)([SiH2]C[OH:3])/[CH:1]=[CH:2]/S
broken C1–H4, C2–O3; formed O3–H4
reaction energy 12.6 kcal/mol

CC[C@:1]1([SH:2])C[C@H](S)OC[SiH2:3]1>>CC[C:1](CC(S)OC[SiH3:3])=[S:2]
broken C1–Si3, S2–H4; formed Si3–H4
reaction energy 19.0 kcal/mol

CC[C@@:1]1([SH:2])[SiH2]CO[C@@H](S)[CH2:3]1>>CC[C:1]([SiH2]COC(S)[CH3:3])=[S:2]
broken C1–C3, S2–H4; formed C3–H4
reaction energy 14.6 kcal/mol

CC[C@@]1(S)[SiH2]CO[C@@H:2]([SH:3])[CH2:1]1>>CCC(S)([SiH2]CO[CH:2]=[S:3])[CH3:1]
broken C1–C2, S3–H4; formed C1–H4
reaction energy 4.7 kcal/mol